Isomers, calculated energies in kcal/mol (gas phase, electronic energies; best shapes found; ±0.7 kcal/mol)

| isomer | energy |
|---|---|
| C=C/C(CCC(C)=O)=N\C | 0.0 |
| C=N/C(=C\C)CCC(C)=O | 2.3 |
| C=CC1(NC)CCC(=C)O1 | 6.7 |
| C=C/C(C/C=C(/C)O)=N\C | 7.3 |
| C=C=C1CCC(C)(O)N1C | 12.1 |
| C=C/C(C/C=C(/C)[O-])=[NH+]\C | 33.7 |

---

| isomer | energy |
|---|---|
| C[C@@H]1CC[C@H]([C@H](C)CS)N1 | 0.0 |
| C[C@H](CS)[C@@H]1NCC[C@H]1C | 2.2 |
| C=C[C@@H](NCC)[C@H](C)CS | 19.9 |

---

| isomer | energy |
|---|---|
| C=CC(=C)CNCC | 0.0 |
| C=C1CN(CC)C1C | 7.0 |
| C=C1C[NH+]([CH-]C)C1C | 68.5 |

---

| isomer | energy |
|---|---|
| CC1(F)OCCO1 | 0.0 |
| COC1(F)CCO1 | 22.0 |
| CC1(F)CCOO1 | 56.3 |
| CC1(OF)CCO1 | 95.8 |